Computed reactions and their energies (gas phase, no zero-point energy; ±0.6 kcal/mol)

reactant: C[C@H]1C2=C1[C@@](C)(NN)N2
product: C/C=C1\[C]NC1(C)NN
reaction energy: -40.1 kcal/mol

reactant: C[C@H]1C2=C1[C@@](C)(NN)N2
product: C/C(NN)=C1\C(=N)C1C
reaction energy: -60.9 kcal/mol

reactant: C=CC1(SC=N)CCSNC1
product: S=CNC/C=C1/CCSNC1
reaction energy: -5.0 kcal/mol